Loss of hydrogen bromide, calculated (gas phase, electronic energies; closed-shell steps only; machine-learned potential)

barrier in eV
CCC1(Br)N/C(=N/O)CC1=O | Br.CCC1=N/C(=N/O)CC1=O | 1.11 ± 0.03
OC1(Br)CCNC(=S)C1 | Br.O=C1CCNC(=S)C1 | 1.38 ± 0.03
O=C=NS[C@@H]1ON[C@H]1Br | Br.O=C=NSC1C=NO1 | 1.51 ± 0.03
C[C@@H]1C[C@@H](Br)S[C@H]1C | Br.C[C@@H]1C=CS[C@H]1C | 1.58 ± 0.02
OC1(Br)CCNC(=S)C1 | Br.OC1=CCNC(=S)C1 | 1.75 ± 0.03
C[C@@](F)(C(=O)F)[C@@H](S)Br | Br.CC(F)(C=S)C(=O)F | 1.91 ± 0.03
C=C(SCC)C(C)(C)Br | Br.C=C(C)C(=C)SCC | 1.97 ± 0.03
C/N=C1/C(=S)C1Br | Br.C=NC1=CC1=S | 2.08 ± 0.09
BC[C@@](F)([C@H](C)Br)C(C)(C)C | BCC(F)(C=C)C(C)(C)C.Br | 2.21 ± 0.03
C=C(C)[C@H]1[C@H]2[C@@H](Br)[C@@H]12 | Br.C=C1C[C@@H]2[C@@H]3[C@H]1[C@H]23 | 2.78 ± 0.02